Lowest calculated barriers found (electronic energies, gas phase; products apart; closed-shell steps only; from a machine-learned potential)

reactant: C=C/C(CF)=N\C
product: C=N/C(=C\C)CF
barrier: 35.8 ± 0.5 kcal/mol
reaction energy: -1.5 ± 0.5 kcal/mol

reactant: C=C/C(CF)=N\C
product: C=NC1(CF)CC1
barrier: 62.6 ± 0.5 kcal/mol
reaction energy: 8.5 ± 0.5 kcal/mol

---

reactant: C=C(/N=C/N)C(=O)CCS
product: CC1(/N=C/N)SCCC1=O
barrier: 37.3 ± 2.1 kcal/mol
reaction energy: -16.8 ± 0.7 kcal/mol

reactant: C=C(/N=C/N)C(=O)CCS
product: C=C(/N=C/N)C1(O)CCS1
barrier: 42.1 ± 0.7 kcal/mol
reaction energy: 6.3 ± 0.7 kcal/mol

reactant: C=C(/N=C/N)C(=O)CCS
product: Cc1nc(N)oc1CCS
barrier: 50.5 ± 0.7 kcal/mol
reaction energy: -20.6 ± 0.7 kcal/mol

reactant: C=C(/N=C/N)C(=O)CCS
product: C=CC(=O)C(=C)/N=C/N.S
barrier: 78.3 ± 0.7 kcal/mol
reaction energy: 20.7 ± 0.7 kcal/mol

---

reactant: C/N=C(/CC=O)c1ccc(N)cc1
product: C/N=C(/CC=O)C1=CCC(=N)C=C1
barrier: 81.0 ± 0.9 kcal/mol
reaction energy: 27.8 ± 0.9 kcal/mol

---

reactant: C=C(C)/C(CO)=C(/N)N(C)C
product: C=C(C)C(=C)C(=N)N(C)C.O
barrier: 26.9 ± 0.8 kcal/mol
reaction energy: -0.9 ± 0.8 kcal/mol

reactant: C=C(C)/C(CO)=C(/N)N(C)C
product: CC(C)=C(CO)C(=N)N(C)C
barrier: 53.4 ± 0.8 kcal/mol
reaction energy: -10.4 ± 0.8 kcal/mol

reactant: C=C(C)/C(CO)=C(/N)N(C)C
product: CC/C(C)=C(CO)\C(N)=N/C
barrier: 72.5 ± 0.8 kcal/mol
reaction energy: -14.6 ± 0.8 kcal/mol

---

reactant: CC#CC/C(N)=N\C
product: CC#CCC(=N)NC
barrier: 44.5 ± 0.6 kcal/mol
reaction energy: -2.9 ± 0.6 kcal/mol

---

reactant: C/N=C(\C#N)Cc1ccc(N)cc1
product: C=NC(=C=N)Cc1ccc(N)cc1
barrier: 58.4 ± 0.9 kcal/mol
reaction energy: 30.2 ± 0.9 kcal/mol

reactant: C/N=C(\C#N)Cc1ccc(N)cc1
product: C=N[C@@]1(C#N)C[C@]12C=CC(N)=CC2
barrier: 68.5 ± 0.9 kcal/mol
reaction energy: 40.1 ± 0.9 kcal/mol

reactant: C/N=C(\C#N)Cc1ccc(N)cc1
product: C/N=C(\C#N)CC1=C[C@@H]2N[C@@H]2C=C1
barrier: 89.2 ± 2.3 kcal/mol
reaction energy: 44.7 ± 0.9 kcal/mol